Isomers, calculated energies in eV (gas phase, electronic energies; best shapes found; ±0.02 eV)

isomer,energy
CNC(=O)/C(C)=C\N,0.00
C/N=C(\O)C(C)C=N,0.84
C/N=C(O)\C(C)=C/N,0.86
C[NH2+]/C([O-])=C(/C)C=N,1.21
CN/C(O)=C1/CC1N,2.31

isomer,energy
CC1NCOC=C1C(O)=S,0.00
CC1NCOC=C1C(=O)S,0.02
C=N[C@@H](C)[C@@H](C=O)C(=O)S,0.53
C[C@@H]1N[C@@H]2O[C@@H]2/C1=C(/O)S,1.20

isomer,energy
CC(C)C1CCSN1,0.00
CC(C)C(N)CC=S,0.34
CCS/N=C/C(C)C,0.37

isomer,energy
CN1C[C@@H]2CN[C@@]1(Cl)C2,0.00
CN1CC(CN)C=C1Cl,0.28
CN1C[C@@H]2CN[C@@H]2[C@H]1Cl,0.43
C/N=C(\Cl)[C@@H]1C[C@H]1CN,0.60

isomer,energy
PC1(Cl)SCPS1,0.00
P=C(Cl)SPCS,0.76
C=PSC(P)(S)Cl,0.94
ClC1=[PH2]SPCS1,0.98
P=CSC(P)(S)Cl,1.47

isomer,energy
CCCC(=N)C(C)=O,0.00
CC/C=C(/N)C(C)=O,0.17
C=C(O)C(=N)CCC,0.24